Isomers by computed energy, kcal/mol (electronic energies, gas phase; best shapes found; from a machine-learned potential, ±0.8 kcal/mol)

C=CC(N)=C=C(C)C(=S)CC < C=C/C(N)=C\C(=C)C1(S)CC1 < C=CC(N)=C=C(C)C1(S)CC1 < C/C(=C1/C(=N)C1C)C1(S)CC1
0, 2, 15, 26